Calculated reactions (electronic energies, gas phase; closed-shell steps only; machine-learned potential)

reactant: C=NO[C:3](C#N)([N:2]=C=[CH2:1])[OH:4]
product: C([CH3:1])#[N:2].C=NO[C:3](C#N)=[O:4]
bonds: broken N2–C3, O4–H5; formed C1–H5
barrier: 26.7 ± 0.7 kcal/mol

reactant: C=NO[C:3](O)(C#[N:4])[N:2]=C=[CH2:1]
product: C=NO[C:3](O)=C=[N:4][CH2:1]C#[N:2]
bonds: broken N2–C3; formed C1–N4
barrier: 33.5 ± 0.8 kcal/mol

reactant: C=[C:1]=N[C:2](O)(C#N)[O:3]N=[CH2:4]
product: C=[C:1](/N=[C:2](/O)C#N)[CH2:4]N=[O:3]
bonds: broken C2–O3; formed C1–C4
barrier: 35.3 ± 0.7 kcal/mol

reactant: C=C=[N:1][C:2](C#N)(ON=C)[OH:3]
product: C=C=[NH:1].C=NO[C:2](C#N)=[O:3]
bonds: broken N1–C2, O3–H4; formed N1–H4
barrier: 45.4 ± 0.7 kcal/mol

reactant: C=C=N[C:1](C#N)([OH:2])[O:3]N=[CH2:4]
product: C=C=N[C:1](C#N)=[O:2].N(=[O:3])[CH3:4]
bonds: broken C1–O3, O2–H5; formed C4–H5
barrier: 53.2 ± 0.7 kcal/mol

reactant: C/N=N/[CH:2](C(F)=[CH2:1])[CH:3](C)[CH3:4]
product: C/N=N/[CH:2]=C(/F)[CH3:1].C[CH:3]=[CH2:4]
bonds: broken C2–C3, C4–H5; formed C1–H5
barrier: 57.2 ± 0.7 kcal/mol

reactant: CC(C)C([C:2](F)=[CH2:1])/[N:3]=N/[CH3:4]
product: CC(C)[C@H]1[C@@:2](F)([CH3:1])[N:3]1N=[CH2:4]
bonds: broken C4–H5; formed C1–H5, C2–N3
barrier: 61.5 ± 0.7 kcal/mol

reactant: C=C(F)[CH:1](/N=[N:2]/C)C(C)C
product: C=C(F)/[C:1](=N\[NH:2]C)C(C)C
bonds: broken C1–H3; formed N2–H3
barrier: 64.6 ± 0.7 kcal/mol

reactant: C=C(F)[CH:1](/N=[N:2]/C)C(C)C
product: C=C(F)/[C:1](=N/[NH:2]C)C(C)C
bonds: broken C1–H3; formed N2–H3
barrier: 65.4 ± 0.7 kcal/mol

reactant: N[C@H:1]1C[C@@:2]12CC[O:3][O:4]2
product: [NH2+]=[CH:1]C[C:2](CC[O-:3])=[O:4]
bonds: broken C1–C2, O3–O4
barrier: 21.1 ± 2.1 kcal/mol

reactant: O=[N+]([NH:1]C1CCCO1)[O-:2]
product: [O-]/[N+](=[N:1]\C1CCCO1)[OH:2]
bonds: broken N1–H3; formed O2–H3
barrier: 40.5 ± 0.6 kcal/mol

reactant: O=[N+:3]([NH:2][CH:1]1CCCO1)[O-:4]
product: C1CO[C:1](=[NH:2])C1.O=[N:3][OH:4]
bonds: broken C1–H5, N2–N3; formed O4–H5
barrier: 52.6 ± 0.7 kcal/mol

reactant: O=[N+]([NH:3][CH:1]1OCC[CH2:2]1)[O-:4]
product: C1C[CH:2]=[CH:1]O1.[O-][N+](=[NH:3])[OH:4]
bonds: broken C1–N3, C2–H5; formed O4–H5
barrier: 53.0 ± 0.6 kcal/mol

reactant: O=[N+:4]([O-])[NH:3][CH:2]1CCC[O:1]1
product: O=[N+:4]([O-])[O:1]CCC[CH:2]=[NH:3]
bonds: broken O1–C2, N3–N4; formed O1–N4
barrier: 66.8 ± 0.6 kcal/mol

reactant: N[C@@H:3](C=[CH2:4])C[C@@H]([C@@H]1CO1)[CH:2]=[CH2:1]
product: N[C:3]1=C[CH2:4][C@H:2]([CH3:1])[C@H]([C@@H]2CO2)C1
bonds: broken C3–H5; formed C1–H5, C2–C4
barrier: 50.5 ± 0.8 kcal/mol

reactant: N[C@H](C[C@H:2](C=[CH2:1])[C@@H]1CO1)[CH:3]=[CH2:4]
product: N[C@@H]1C[C:2]([C@@H]2CO2)=C[CH2:1][C@@H:3]1[CH3:4]
bonds: broken C2–H5; formed C1–C3, C4–H5
barrier: 52.0 ± 0.8 kcal/mol

reactant: C=C[C@H](N)C[C@H](C=C)[C@@H:1]1[CH2:2][O:3]1
product: C=C[C@H](N)C[C@H](C=C)[CH2:1][CH:2]=[O:3]
bonds: broken C1–O3, C2–H4; formed C1–H4
barrier: 61.3 ± 2.1 kcal/mol

reactant: C=C[C@H](N)C[C@H](C=C)[C@@H:1]1[CH2:2][O:3]1
product: C=C[C@H](N)C[C@H](C=C)[C:1]([CH3:2])=[O:3]
bonds: broken C1–H4, C2–O3; formed C2–H4
barrier: 64.4 ± 2.2 kcal/mol

reactant: N[C@H](S)C[C@:1](N)([OH:2])[SH:3]
product: NC(S)C[C:1](N)=[O:2].[SH2:3]
bonds: broken C1–S3, O2–H4; formed S3–H4
barrier: 31.5 ± 0.6 kcal/mol

reactant: N[C@@H](S)C[C@@:1](N)([OH:2])[SH:3]
product: NC(S)C[C:1](N)=[S:3].[OH2:2]
bonds: broken C1–O2, S3–H4; formed O2–H4
barrier: 33.6 ± 0.6 kcal/mol

reactant: N[C@H](S)C[C@@](O)([NH2:1])[SH:2]
product: N[C@H](S)C[C@@](O)([NH3+:1])[S-:2]
bonds: broken S2–H3; formed N1–H3
barrier: 33.8 ± 0.6 kcal/mol

reactant: N[C@H](S)C[C@@:1](O)([NH2:2])[SH:3]
product: NC(S)C[C:1](O)=[NH:2].[SH2:3]
bonds: broken C1–S3, N2–H4; formed S3–H4
barrier: 38.5 ± 0.6 kcal/mol

reactant: N[C@H](S)C[C@:1](S)([NH2:2])[OH:3]
product: NC(S)C[C:1](S)=[NH:2].[OH2:3]
bonds: broken C1–O3, N2–H4; formed O3–H4
barrier: 64.8 ± 0.6 kcal/mol